Calculated reactions, lowest barriers found (gas phase, no zero-point energy; reactants and products apart; closed-shell steps only; machine-learned potential)

From C=C(/C=C/CC)N(C)CC
1. C=C.CC/C=C/C(C)=N/C; barrier 56.2 ± 0.7 kcal/mol, reaction energy 16.0 ± 0.7 kcal/mol  (loss of ethylene)

From CC[C@@]1(C(C)C)CS[C@H](C)O1
1. CC=O.CCC(C=S)C(C)C; barrier 66.0 ± 0.8 kcal/mol, reaction energy 27.4 ± 0.8 kcal/mol  (loss of acetaldehyde)
2. C=COC(CC)(CS)C(C)C; barrier 73.5 ± 0.8 kcal/mol, reaction energy 25.6 ± 0.8 kcal/mol
3. CCC(CC)(OC=S)C(C)C; barrier 112.1 ± 2.2 kcal/mol, reaction energy 13.6 ± 0.8 kcal/mol

From C=N[Si]1(C)CO1.CCC(=S)BS
1. C=N[Si](C)(O)CCCC(=S)BS; barrier 53.3 ± 0.8 kcal/mol, reaction energy -56.8 ± 0.8 kcal/mol

From CNCC(O)CBr
1. CNCC(C)(O)Br; barrier 52.4 ± 0.5 kcal/mol, reaction energy -8.3 ± 0.5 kcal/mol
2. C[NH2+]C[C-](O)CBr; barrier 71.4 ± 0.5 kcal/mol, reaction energy 68.3 ± 0.5 kcal/mol  ([1,3] hydrogen shift)
3. CNC/C=C\Br.O; barrier 72.8 ± 0.5 kcal/mol, reaction energy 18.1 ± 0.5 kcal/mol  (loss of water)
4. CN/C=C/CBr.O; barrier 76.7 ± 0.5 kcal/mol, reaction energy 9.0 ± 0.5 kcal/mol  (loss of water)
5. CNC/C=C/Br.O; barrier 76.9 ± 0.5 kcal/mol, reaction energy 18.4 ± 0.5 kcal/mol  (loss of water)
6. CNC.O=CCBr; barrier 96.7 ± 0.5 kcal/mol, reaction energy 21.0 ± 0.5 kcal/mol  (loss of dimethylamine)
7. CBr.CNCC=O; barrier 99.6 ± 0.5 kcal/mol, reaction energy 18.1 ± 0.5 kcal/mol  (loss of bromomethane)

From CSCC1(C)C=CCC1
1. CC1=CC=CC1.CSC; barrier 71.3 ± 0.6 kcal/mol, reaction energy 17.6 ± 0.6 kcal/mol